Loss of acetone, calculated barrier and reaction energy (electronic energies, gas phase; products apart; closed-shell steps only; ±0.6 kcal/mol)

(barrier, reaction energy; kcal/mol)
- CC(C)(N)OCNS → CC(C)=O.NCNS: 62.9, 8.6
- C=C(C)OC(C)(C)C(=O)CC → C=C(C)C(=O)CC.CC(C)=O: 44.1, 3.0
- CC(C#CN)C(C)(C)O → CC(C)=O.CCC#CN: 86.4, 12.3
- CNC(C)(OC)C(C)(C)O → CC(C)=O.CNC(C)OC: 91.2, 10.0
- CCC(N=C=O)OC(C)C → CC(C)=O.CC/C=N/C=O: 51.7, 20.9
- CN/C(=C/C(C)(C)O)CS → C=C(CS)NC.CC(C)=O: 61.2, 8.2
- C=C(C)ONCC → CC(C)=O.CC=N: 29.4, -33.9
- C=C(COC(C)C)N=O → C=C(C)N=O.CC(C)=O: 39.5, -3.9
- CCCOC(=N)CC(C)=O → CC(C)=O.CCCOC#N: 103.8, 25.2
- CC(C#CN)C(C)(C)O → CC(C)=O.CC=C=CN: 46.3, 10.3